Calculated reactions, lowest barriers found (gas phase, electronic energies; products apart)

**C=C(O)/C=C\CC**

| product | barrier (kcal/mol) | reaction energy (kcal/mol) | kind |
|---|---|---|---|
| C/C=C/C=C(\C)O | 37 ± 1 | -5 ± 1 | [1,5] hydrogen shift |
| CCCC1CC1=O | 60 ± 1 | 14 ± 1 |  |
| C=C/C=C(/O)CC | 73 ± 1 | -3 ± 1 | [1,5] shift of a group |
| OC1=CCCCC1 | 79 ± 2 | -20 ± 1 |  |


**CC1(O)COCN1**

| product | barrier (kcal/mol) | reaction energy (kcal/mol) | kind |
|---|---|---|---|
| CC(=O)COCN | 42 ± 1 | 4 ± 1 |  |
| CC1=NCOC1.O | 53 ± 1 | 7 ± 1 | loss of water |
| C=NC(C)(O)CO | 66 ± 1 | 6 ± 1 |  |
| COCNC(C)=O | 75 ± 1 | -8 ± 1 |  |


**C[C@@H]1CO[C@@]12[C@@H](N)CN2C**

| product | barrier (kcal/mol) | reaction energy (kcal/mol) | kind |
|---|---|---|---|
| C/C=C1/C(N)CN1C.C=O | 39 ± 1 | 17 ± 1 | retro-[2+2] cycloaddition |
| C=CC.CN1CC(N)C1=O | 52 ± 1 | -10 ± 1 | retro-[2+2] cycloaddition |
| C/N=C1\OCC1C.C=CN | 65 ± 2 | 3 ± 1 | retro-[2+2] cycloaddition |